Computed reactant, transition state and product (electronic energies, gas phase; ±0.8 kcal/mol)

C=CC(C)(CC)C(=C)/C=C/Cl → CC[C@]1(C)C2=C[C@@H](Cl)C[C@@H]1C2

Reactant (Å):
C -1.1 2.1 -0.9
C -0.1 1.3 -0.5
C -0.1 0.0 0.3
C -1.5 -0.4 0.7
C 0.8 0.3 1.6
C 0.2 1.4 2.5
C 0.5 -1.1 -0.5
C 1.5 -1.9 -0.1
C -0.1 -1.2 -1.9
C 0.7 -1.5 -3.0
Cl -0.0 -1.7 -4.5
H -1.0 2.9 -1.5
H -2.1 1.8 -0.6
H 0.9 1.6 -0.8
H -2.1 -0.6 -0.2
H -2.0 0.4 1.3
H -1.5 -1.3 1.3
H 1.8 0.5 1.3
H 0.8 -0.6 2.2
H 0.2 2.3 2.0
H -0.7 1.2 2.9
H 0.9 1.5 3.3
H 2.0 -1.8 0.8
H 1.8 -2.7 -0.8
H -1.1 -1.0 -2.0
H 1.7 -1.7 -2.9

Transition state (Å), 59.3 kcal/mol above it:
C -0.1 0.8 -1.8
C 0.4 0.8 -0.4
C -0.1 -0.2 0.5
C -1.7 -0.3 0.6
C 0.4 -0.0 2.0
C -0.1 1.2 2.7
C 0.6 -1.3 -0.4
C 1.9 -0.9 -0.5
C -0.2 -1.6 -1.5
C 0.1 -0.6 -2.5
Cl -0.9 -0.7 -4.0
H 0.3 1.6 -2.4
H -1.2 1.0 -1.9
H 1.0 1.6 -0.1
H -2.1 -0.4 -0.4
H -2.1 0.6 1.1
H -1.9 -1.2 1.2
H 1.5 0.0 1.9
H 0.2 -0.9 2.5
H 0.0 2.1 2.1
H -1.1 1.1 3.0
H 0.5 1.3 3.6
H 2.4 -0.4 0.3
H 2.5 -1.3 -1.3
H -1.2 -1.9 -1.4
H 1.2 -0.6 -2.9

Product (Å), at 28.0 kcal/mol:
C -0.1 0.7 -1.9
C 0.5 0.7 -0.5
C -0.2 -0.3 0.6
C -1.7 -0.3 0.6
C 0.4 -0.1 2.0
C 0.1 1.2 2.7
C 0.6 -1.3 -0.3
C 1.7 -0.3 -0.5
C -0.1 -1.7 -1.4
C 0.1 -0.7 -2.6
Cl -1.0 -0.9 -3.9
H 0.4 1.5 -2.5
H -1.1 0.9 -1.8
H 0.7 1.7 -0.1
H -2.1 -0.4 -0.4
H -2.1 0.5 1.1
H -2.0 -1.2 1.1
H 1.4 -0.3 2.0
H -0.1 -0.9 2.6
H 0.5 2.0 2.1
H -1.0 1.4 2.8
H 0.5 1.2 3.7
H 2.4 -0.2 0.3
H 2.3 -0.3 -1.4
H -1.1 -2.0 -1.3
H 1.1 -0.8 -3.0

Bond lengths, start to saddle to product (Å; atoms in order): C1–C10 4.52, 1.64, 1.58; C2–C8 3.58, 2.30, 1.55